Lowest calculated barriers found (electronic energies, gas phase; relative to separate molecules; machine-learned potential, ±2 kJ/mol)

Reactant: CS/C=C/C=O.NO
Product: CS/C=C/C(O)ON
Barrier: 164 kJ/mol
Reaction energy: -28 kJ/mol

Reactant: CS/C=C/C=O.NO
Product: CSC(CC=O)NO
Barrier: 176 kJ/mol
Reaction energy: -54 kJ/mol

Reactant: CS/C=C/C=O.NO
Product: CSC(CC=O)ON
Barrier: 205 kJ/mol
Reaction energy: -43 kJ/mol

Reactant: CS/C=C/C=O.NO
Product: CSC(/C=C/O)NO
Barrier: 240 kJ/mol
Reaction energy: -25 kJ/mol